Computed reactions, easiest found (gas phase, no zero-point energy; reactants and products apart)

CCC(C)(N)SC

| product | barrier (kcal/mol) | reaction energy (kcal/mol) | kind |
|---|---|---|---|
| CCC(C)=N.CS | 44.4 ± 0.5 | 16.2 ± 0.5 | loss of methanethiol |
| C=C(N)CC.CS | 47.3 ± 0.5 | 20.5 ± 0.5 | loss of methanethiol |
| C=C(CC)SC.N | 72.9 ± 0.5 | 15.6 ± 0.5 | loss of ammonia |
| C/C=C(/C)N.CS | 74.4 ± 0.5 | 19.3 ± 0.5 | loss of methanethiol |
| CSCC(C)(C)N | 83.0 ± 0.5 | 0.1 ± 0.5 |  |
| CCC(C)(C)SN | 94.3 ± 0.5 | 3.7 ± 0.5 |  |
| CC.CSC(C)=N | 101.2 ± 0.5 | 12.3 ± 0.5 | loss of ethane |

N.NCC1=CC(=O)NC1=O

| product | barrier (kcal/mol) | reaction energy (kcal/mol) | kind |
|---|---|---|---|
| NCC1=C([O-])NC(=O)C1[NH3+] | 21.6 ± 0.7 | 20.3 ± 0.7 | addition |
| NCC1(N)C=C(O)NC1=O | 73.5 ± 0.7 | 7.3 ± 0.7 | addition |
| NCC1=C(O)NC(=O)C1N | 77.1 ± 0.7 | 5.3 ± 0.7 | addition |

C#N.O=C1C=C(OC(F)(F)F)C(=O)N1

| product | barrier (kcal/mol) | reaction energy (kcal/mol) | kind |
|---|---|---|---|
| N=COC1=NC(=O)C=C1OC(F)(F)F | 36.9 ± 1.0 | 19.9 ± 1.0 | addition |
| O=C1NC2=CC1(OC(F)(F)F)N=CO2 | 72.3 ± 1.0 | 64.3 ± 1.0 | [4+2] cycloaddition |
| C=NOC1=NC(=O)C=C1OC(F)(F)F | 80.0 ± 1.0 | 56.4 ± 1.0 | addition |

C=P.CCC1=CC(=O)NC1=O

| product | barrier (kcal/mol) | reaction energy (kcal/mol) | kind |
|---|---|---|---|
| C/C=C1\C(=O)NC(=O)C1PC | 16.0 ± 0.8 | -31.4 ± 0.8 | addition |
| CCC1=CC(OPC)=NC1=O | 23.1 ± 0.8 | -14.2 ± 0.8 | addition |
| CCC1=CC(=O)N=C1OPC | 23.8 ± 0.8 | -13.5 ± 0.8 | addition |
| C=PC1(CC)CC(=O)NC1=O | 25.6 ± 0.8 | -25.9 ± 0.8 | addition |
| CCC1=CC(=O)N=C1OCP | 36.6 ± 0.8 | 5.8 ± 0.8 | addition |
| CCC12C=C(NC1=O)OPC2 | 42.4 ± 0.8 | 22.2 ± 0.8 | [4+2] cycloaddition |
| CCC12C=C(NC1=O)OCP2 | 43.6 ± 0.8 | 35.0 ± 0.8 | [4+2] cycloaddition |

C/C(N)=C(/O)P.PCC1C=NO1

| product | barrier (kcal/mol) | reaction energy (kcal/mol) | kind |
|---|---|---|---|
| C[C@@](N)(C(=O)P)[C@H]1NO[C@@H]1CP | 18.4 ± 0.9 | -21.2 ± 0.8 | addition |
| CC(=N)[C@@](O)(P)N1C[C@H](CP)O1 | 37.7 ± 0.9 | -15.6 ± 0.8 | addition |

N=C=NCCC(=O)O.[SiH4]

| product | barrier (kcal/mol) | reaction energy (kcal/mol) | kind |
|---|---|---|---|
| N=C=NCCC(O)O[SiH3] | 40.0 ± 0.6 | -22.7 ± 0.6 | addition |
| N=C1OC(O)CCN1[SiH3] | 49.1 ± 0.6 | -33.0 ± 0.6 |  |